Lowest calculated barriers found (gas phase, electronic energies; products apart; ±2 kJ/mol)

Reactions of C/N=C(\C)CC(=O)O

| product | reaction energy (kJ/mol) | barrier (kJ/mol) | kind |
|---|---|---|---|
| C=C(C)NC.O=C=O | -5 | 72 | loss of carbon dioxide |
| CN/C(C)=C\C(=O)O | -27 | 223 | [1,3] hydrogen shift |
| CN/C(C)=C/C(=O)O | -13 | 228 | [1,3] hydrogen shift |
| C=C1CC(O)(O)N1C | 123 | 284 |  |
| C/N=C(\C)C=C=O.O | 147 | 324 | loss of water |